Computed reactions and barriers (gas phase, no zero-point energy; closed-shell steps only)

CC[CH:2]([BH2:1])[NH:3][SH:4]>>CC[C:2]([BH2-:1][SH2+:4])=[NH:3]
broken C2–H5, N3–S4; formed B1–S4, S4–H5
ΔE = -16 ± 1 kcal/mol   Ea = 64 ± 2 kcal/mol